Calculated start, saddle point and product (gas phase, electronic energies; from a machine-learned potential, ±3 kJ/mol)

C/C(=C1\CCC=C=N1)C(C)S → C[C@@H]1S[C@@]1(C)C1=NC=CCC1

Reactant (Å):
C -0.02 -2.03 -0.32
C 0.40 -0.69 0.18
C -0.23 0.44 -0.18
C -1.41 0.52 -1.15
C -1.79 1.97 -1.57
C -1.86 2.80 -0.29
C -0.73 2.51 0.34
N 0.24 1.73 0.27
C 1.54 -0.63 1.16
C 2.70 -1.54 0.78
S 0.99 -1.15 2.83
H -1.00 -2.00 -0.79
H 0.69 -2.42 -1.05
H -0.07 -2.74 0.51
H -1.17 -0.06 -2.04
H -2.29 0.06 -0.69
H -1.06 2.37 -2.26
H -2.76 1.97 -2.07
H -2.75 3.23 0.13
H 1.89 0.39 1.24
H 2.40 -2.59 0.78
H 3.07 -1.28 -0.21
H 3.51 -1.43 1.49
H 0.06 -0.19 2.98

Transition state (Å), 150 kJ/mol above it:
C 0.01 -2.09 -0.56
C 0.52 -0.72 -0.26
C 0.09 0.41 -0.84
C -1.15 0.69 -1.65
C -1.99 1.84 -0.98
C -1.63 1.91 0.48
C -0.30 1.85 0.69
N 0.59 1.63 -0.26
C 1.42 -0.51 0.93
C 2.42 -1.62 1.23
S 0.41 -0.17 2.42
H -0.73 -2.08 -1.36
H 0.81 -2.76 -0.85
H -0.46 -2.51 0.33
H -0.89 0.98 -2.66
H -1.76 -0.21 -1.69
H -1.76 2.78 -1.49
H -3.05 1.66 -1.12
H -2.36 1.93 1.28
H 1.96 0.43 0.75
H 1.92 -2.56 1.45
H 3.07 -1.76 0.36
H 3.04 -1.35 2.09
H 0.13 1.49 1.78

Product (Å), at -179 kJ/mol:
C 0.54 -1.76 -1.24
C 0.39 -0.99 0.04
C -0.19 0.38 -0.13
C -1.56 0.50 -0.74
C -2.32 1.65 -0.08
C -1.42 2.85 -0.03
C -0.10 2.67 0.06
N 0.50 1.40 0.22
C 1.32 -1.18 1.17
C 2.50 -2.11 1.10
S -0.34 -1.88 1.47
H -0.39 -1.78 -1.80
H 1.30 -1.29 -1.87
H 0.83 -2.79 -1.05
H -1.44 0.72 -1.81
H -2.10 -0.44 -0.66
H -3.23 1.87 -0.62
H -2.60 1.36 0.94
H -1.83 3.85 -0.04
H 1.49 -0.27 1.75
H 2.26 -3.02 0.56
H 3.33 -1.61 0.60
H 2.82 -2.39 2.10
H 0.60 3.50 0.11

Changing bonds at start, saddle and product (Å; atoms numbered as listed): S11–H24 1.34, 1.79, 5.63; C2–S11 2.75, 2.74, 1.83; C7–H24 3.86, 1.23, 1.08


CC(C)(C)CN=C=S.[Br-] → CC(C)(C)CBr.N#C[S-] (substitution at carbon)

Reactant (Å):
C -0.66 0.30 1.00
N -1.05 1.64 0.68
C -1.13 2.72 0.23
S -1.28 4.21 -0.35
C 0.36 -0.25 -0.01
C -0.30 -0.39 -1.38
C 0.77 -1.63 0.50
C 1.58 0.66 -0.10
H -1.55 -0.34 1.01
H -0.23 0.31 2.00
H 0.40 -0.82 -2.10
H -0.62 0.58 -1.76
H -1.18 -1.04 -1.30
H 1.47 -2.09 -0.20
H 1.27 -1.56 1.47
H -0.11 -2.27 0.60
H 1.32 1.65 -0.47
H 2.32 0.23 -0.78
H 2.05 0.78 0.88
Br -2.92 -2.48 0.74

Transition state (Å), 142 kJ/mol above it:
C -0.84 0.05 0.94
N -0.44 2.04 1.33
C -0.71 2.96 0.64
S -1.06 4.24 -0.31
C 0.23 -0.40 -0.06
C -0.40 -0.49 -1.45
C 0.81 -1.75 0.36
C 1.41 0.59 -0.11
H -1.78 0.43 0.60
H -0.71 -0.13 1.99
H 0.36 -0.80 -2.17
H -0.78 0.48 -1.75
H -1.21 -1.21 -1.45
H 1.64 -2.00 -0.31
H 1.21 -1.70 1.38
H 0.06 -2.54 0.33
H 1.12 1.55 -0.52
H 2.18 0.14 -0.75
H 1.83 0.76 0.88
Br -2.39 -2.01 1.10

Product (Å), at 31 kJ/mol:
C -0.99 -0.12 0.68
N 0.18 2.36 2.70
C -0.34 2.93 1.82
S -1.07 3.70 0.54
C 0.13 -0.51 -0.27
C -0.37 -0.60 -1.71
C 0.77 -1.83 0.15
C 1.17 0.61 -0.17
H -1.46 0.82 0.38
H -0.65 -0.04 1.70
H 0.46 -0.83 -2.38
H -0.81 0.35 -2.02
H -1.13 -1.38 -1.82
H 1.62 -2.06 -0.49
H 1.13 -1.77 1.18
H 0.06 -2.66 0.08
H 0.73 1.57 -0.44
H 2.00 0.39 -0.85
H 1.55 0.70 0.84
Br -2.47 -1.43 0.73

Bond lengths, start to saddle to product (Å; atoms in order): C1–N2 1.43, 2.07, 3.41; C1–Br20 3.59, 2.58, 1.97


NCN=C=S.[F-] → C=N.F.N#C[S-] (loss of hydrogen fluoride)

Reactant (Å):
C -0.41 0.02 -0.15
N 0.60 -0.11 -1.21
C 1.52 -0.42 -1.86
S 2.77 -0.81 -2.80
N 0.17 0.07 1.14
H -1.10 -0.81 -0.35
H -0.94 0.95 -0.33
H -0.59 0.56 1.75
H 0.31 -0.87 1.49
F -1.77 1.21 2.26

Transition state (Å), 5 kJ/mol above it:
C -0.55 -0.08 -0.17
N 0.54 0.09 -1.32
C 1.46 -0.36 -1.89
S 2.73 -0.94 -2.71
N -0.04 -0.05 1.10
H -1.01 -1.01 -0.51
H -1.21 0.77 -0.35
H -0.51 0.73 1.83
H 0.26 -0.95 1.44
F -1.11 1.58 2.53

Product (Å), at -104 kJ/mol:
C -0.72 1.10 0.09
N 0.79 -0.20 -2.22
C 1.50 -1.13 -2.04
S 2.48 -2.43 -1.76
N -0.28 0.08 0.71
H -0.49 1.25 -0.96
H -1.35 1.80 0.62
H -0.68 -0.10 2.25
H 0.29 -0.49 0.09
F -0.98 -0.10 3.17

Bond lengths, start to saddle to product (Å; atoms in order): C1–N2 1.47, 1.60, 3.05; N5–H8 1.09, 1.17, 1.59; H8–F10 1.43, 1.25, 0.97